Loss of hydrogen bromide, calculated (gas phase, electronic energies; products apart; closed-shell steps only; ±0.6 kcal/mol)

(barrier, reaction energy; kcal/mol)
C[C@H]1[C@@H]2[C@@H](C(=S)Br)C[C@@]21C | Br.C[C@H]1[C@@H]2C(=C=S)C[C@]12C | 43 | 26
CC[C@](N)(O)C[C@H](C)Br | Br.C/C=C/C(N)(O)CC | 48 | 22
CC/N=C1/CCC1Br | Br.C/C=N/C1=CCC1 | 49 | 20
CC[C@H](Br)[C@@](C)(N)F | Br.C/C=C\C(C)(N)F | 58 | 22
C=C(C)/C(O)=C/Br | Br.C=C(C)C=C=O | 74 | 14
C=C[C@](N)(Br)[C@@](F)(Br)CC | Br.C=C=C(N)C(F)(Br)CC | 75 | 32